Computed reactions, easiest found (electronic energies, gas phase; reactants and products apart; machine-learned potential, ±0.03 eV)

C/N=N/C(=O)Cl.CCC(C)SP
- CCC(C)SPN(C)/N=C(\O)Cl: barrier 1.45 eV, reaction energy -1.12 eV
- C/N=N/C=O.CCC(C)SPCl: barrier 1.61 eV, reaction energy -0.60 eV

C=CO[C@](C)(CC)[C@@H](N)O
- C=COC(C)(C=O)CC.N: barrier 1.79 eV, reaction energy +0.54 eV
- C=COC(C)(C=N)CC.O: barrier 2.57 eV, reaction energy +0.62 eV